[R]c1ccco1 with hydrogen bromide (addition): computed barriers for 17 substituents R (electronic energies, gas phase; relative to separate molecules; lowest routes found; machine-learned potential)

R = oxiranyl: Br.c1coc(C2CO2)c1 → Br[C@@H]1C=C[C@@H]([C@@H]2CO2)O1

| R | barrier (kJ/mol) | reaction energy (kJ/mol) |
|---|---|---|
| trimethylsilyl | 92 ± 3 | 4 ± 3 |
| 2-hydroxyethyl | 102 ± 3 | -8 ± 3 |
| fluoromethyl | 107 ± 2 | -13 ± 2 |
| fluoro | 108 ± 2 | -43 ± 2 |
| mercapto | 98 ± 2 | -14 ± 2 |
| 4-cyanophenyl | 117 ± 4 | 8 ± 4 |
| tert-butyl | 90 ± 3 | -13 ± 3 |
| silyl | 102 ± 2 | 6 ± 2 |
| ethynyl | 116 ± 2 | 8 ± 2 |
| hydroxymethyl | 94 ± 2 | -19 ± 2 |
| isopropyl | 93 ± 3 | -12 ± 3 |
| hydroxy | 109 ± 2 | -26 ± 2 |
| methyl | 96 ± 2 | -10 ± 2 |
| dimethylphosphino | 104 ± 3 | -7 ± 3 |
| methylthio | 93 ± 2 | -13 ± 2 |
| oxiranyl | 103 ± 3 | -10 ± 3 |
| chloromethyl | 98 ± 2 | -15 ± 2 |